Easiest reactions found, calculated (gas phase, electronic energies; products apart; ±2 kJ/mol)

reactant: N[Si@@H]1[C@@H]2C(=O)O[C@@H]21
product: N[SiH](C=O)C=C=O
reaction energy: -73 kJ/mol
barrier: 89 kJ/mol

reactant: N[Si@@H]1[C@@H]2C(=O)O[C@@H]21
product: N[SiH]1C=C1.O=C=O
reaction energy: -61 kJ/mol
barrier: 173 kJ/mol